Calculated reactions, lowest barriers found (gas phase, no zero-point energy; reactants and products apart; closed-shell steps only; from a machine-learned potential)

From C=C(N)C(C)OCN
- C/C=C(/C)N.NC=O: barrier 2.20 ± 0.02 eV, ΔE = -0.37 ± 0.02 eV
- C[C@H]1OCN[C@@]1(C)N: barrier 2.62 ± 0.03 eV, ΔE = -0.42 ± 0.02 eV
- C=C(N)C(C)O.C=N: barrier 2.64 ± 0.02 eV, ΔE = 0.82 ± 0.02 eV
- C=C(N)C(C)=O.CN: barrier 2.83 ± 0.02 eV, ΔE = 0.20 ± 0.02 eV
- C=C(N)C(C)N.C=O: barrier 2.94 ± 0.02 eV, ΔE = 0.70 ± 0.02 eV
- CC(=N)C(C)OCN: barrier 3.02 ± 0.02 eV, ΔE = -0.08 ± 0.02 eV
- [CH-]=C([NH3+])C(C)OCN: barrier 3.45 ± 0.03 eV, ΔE = 3.11 ± 0.02 eV
- C[C@H]1O[C@@H](N)[C@@]1(C)N: barrier 3.71 ± 0.02 eV, ΔE = -0.09 ± 0.02 eV
- C[C@H]1OCNC[C@@H]1N: barrier 4.73 ± 0.03 eV, ΔE = -0.37 ± 0.02 eV

From C=NSCC#N.O=C=C(O)Cl
- N#CCSNCC(=O)C(=O)Cl: barrier 0.42 ± 0.03 eV, ΔE = -2.30 ± 0.03 eV
- C=NSCC(=N)C(=O)C(=O)Cl: barrier 0.51 ± 0.03 eV, ΔE = -1.79 ± 0.03 eV
- C=NSC=C=N/C(O)=C(/O)Cl: barrier 1.39 ± 0.03 eV, ΔE = -0.27 ± 0.03 eV
- C=NSCC(=N)OC(Cl)=C=O: barrier 1.88 ± 0.04 eV, ΔE = -0.43 ± 0.03 eV

From CC(O)CS
- CC1CS1.O: barrier 2.61 ± 0.02 eV, ΔE = 0.52 ± 0.02 eV
- C/C=C/S.O: barrier 3.02 ± 0.02 eV, ΔE = 0.66 ± 0.02 eV
- C=CCS.O: barrier 3.09 ± 0.02 eV, ΔE = 0.74 ± 0.02 eV
- C=C(C)O.S: barrier 3.43 ± 0.09 eV, ΔE = 0.74 ± 0.02 eV
- CC1CO1.S: barrier 3.56 ± 0.02 eV, ΔE = 1.51 ± 0.02 eV
- CCC=O.S: barrier 3.56 ± 0.02 eV, ΔE = 0.55 ± 0.02 eV
- C=S.CCO: barrier 3.58 ± 0.02 eV, ΔE = 1.38 ± 0.02 eV
- CC(=O)CS.[H][H]: barrier 3.94 ± 0.02 eV, ΔE = 1.02 ± 0.02 eV
- CC=O.CS: barrier 3.99 ± 0.02 eV, ΔE = 0.71 ± 0.02 eV
- C.O=CCS: barrier 4.07 ± 0.02 eV, ΔE = 0.63 ± 0.02 eV

From CC1=C[C@H](O)ON(C)[C@@H]1S
- CC1=CC(O)O[NH+](C)C1[S-]: barrier 1.16 ± 0.03 eV, ΔE = 0.68 ± 0.03 eV
- C/C(=C/C=O)C(S)N(C)O: barrier 2.36 ± 0.03 eV, ΔE = 0.51 ± 0.03 eV
- CC1=C[C@H](O)O[C@@H]1N(C)S: barrier 2.44 ± 0.03 eV, ΔE = -1.08 ± 0.03 eV
- CN1O[C@@H](O)C[C@@]2(C)S[C@@H]12: barrier 2.65 ± 0.03 eV, ΔE = -0.08 ± 0.03 eV
- C=NC(S)/C(C)=C\C(O)O: barrier 2.77 ± 0.03 eV, ΔE = -0.82 ± 0.03 eV
- C[C@H]1[C@@H]2O[C@@H]2ON(C)[C@@H]1S: barrier 3.52 ± 0.03 eV, ΔE = 0.86 ± 0.03 eV